Calculated relative energies of isomers, kcal/mol (gas phase, electronic energies; best shapes found)

| isomer | energy |
|---|---|
| O/N=C1/CC/C1=C\Cl | 0.0 |
| O/N=C1\CC=C1CCl | 5.8 ± 2.1 |
| ClC12CCC1=NOC2 | 5.9 ± 2.1 |
| [O-][N+]#CCC/C=C\Cl | 6.8 ± 2.1 |
| C=C(CCl)C(=C)N=O | 12.6 ± 2.1 |
| O=NC1=C(CCl)CC1 | 18.1 ± 2.1 |
| ClCC12CCC1=NO2 | 36.3 ± 2.1 |

| isomer | energy |
|---|---|
| O/C=C1\CCCCS1 | 0.0 |
| C=C(C=O)SCCC | 12.3 ± 0.6 |
| C=CCCC(=S)CO | 18.6 ± 0.6 |

| isomer | energy |
|---|---|
| CC(=S)C(F)C(C)(C)C | 0.0 |
| C=C(S)C(F)C(C)(C)C | 4.1 ± 0.6 |
| C/C(S)=C(\F)C(C)(C)C | 5.3 ± 0.6 |

| isomer | energy |
|---|---|
| C=C1OC(NN)OC1=O | 0.0 |
| CC(=O)C(=O)O/C=N/N | 3.9 ± 0.6 |
| CC(=O)C(=O)OCN=N | 7.0 ± 0.6 |

| isomer | energy |
|---|---|
| C=C(CC)C(O)CO | 0.0 |
| CCC(C)(C=O)OC | 0.2 ± 0.3 |
| CCC(C)OCC=O | 1.1 ± 0.3 |
| CC[C@]1(C)OC[C@H]1O | 5.9 ± 0.3 |

| isomer | energy |
|---|---|
| C/C=C(/CBr)CC(C)=N | 0.0 |
| C/C=C(\C=C(/C)N)CBr | 1.1 ± 0.6 |
| C=C(N)/C=C(\CC)CBr | 4.3 ± 0.6 |
| C[C@H]1C(CBr)=C[C@@]1(C)N | 13.2 ± 0.6 |
| C/C=C(\[C-]=C(/C)[NH3+])CBr | 67.5 ± 0.6 |